Computed reactant, transition state and product (electronic energies, gas phase; ±0.7 kcal/mol)

CC1(C/C=C/Br)CO1 → C=CC(Br)CC(C)=O

Start (Å)
C 0.53 -1.06 1.30
C 0.10 -0.85 -0.12
C -1.19 -0.11 -0.35
C -1.13 1.37 -0.13
C -0.01 2.06 0.06
Br -0.00 3.93 0.29
C 1.09 -0.88 -1.20
O 0.26 -2.01 -0.95
H 0.60 -0.11 1.83
H 1.49 -1.56 1.34
H -0.21 -1.68 1.81
H -1.96 -0.54 0.31
H -1.52 -0.31 -1.37
H -2.08 1.90 -0.15
H 0.97 1.62 0.09
H 0.89 -0.35 -2.13
H 2.14 -1.02 -0.96

Saddle point (Å), 56.4 kcal/mol above the start
C 0.62 -1.35 1.09
C 0.07 -0.87 -0.25
C -1.37 -0.23 -0.08
C -1.17 1.23 -0.22
C 0.12 1.67 0.06
Br 0.64 3.41 -0.50
C 0.91 0.16 -0.92
O 0.24 -1.76 -1.24
H 0.56 -0.59 1.87
H 1.66 -1.66 0.98
H 0.04 -2.21 1.42
H -1.75 -0.53 0.89
H -2.05 -0.62 -0.84
H -1.81 1.82 -0.86
H 0.64 1.39 0.96
H 0.61 0.40 -1.93
H 1.99 0.15 -0.76

Product (Å), -25.8 kcal/mol from the start
C 0.96 -1.64 0.78
C 0.87 -1.13 -0.64
C -2.24 0.60 0.52
C -1.32 0.92 -0.39
C 0.10 1.20 -0.05
Br 0.48 3.09 -0.42
C 1.08 0.36 -0.86
O 0.64 -1.87 -1.57
H 0.10 -1.28 1.34
H 1.86 -1.26 1.27
H 0.96 -2.73 0.78
H -1.99 0.55 1.57
H -3.26 0.38 0.24
H -1.58 0.98 -1.44
H 0.26 1.10 1.02
H 0.96 0.56 -1.92
H 2.10 0.62 -0.57

Changing bonds at start, saddle and product (Å; atoms numbered as listed): C2–C3 1.51, 1.58, 3.74; C7–O8 1.43, 2.06, 2.38; C5–C7 3.38, 1.97, 1.52


COC(C=O)(NN)C(=O)O → CO/C(=C\O)NN.O=C=O (loss of carbon dioxide)

Start (Å)
C -1.53 1.07 1.27
O -0.51 1.32 0.31
C 0.15 0.17 -0.15
C 1.01 0.69 -1.31
O 0.56 0.97 -2.39
N 0.96 -0.40 0.90
N 1.75 -1.44 0.26
C -0.87 -0.89 -0.63
O -1.07 -1.91 -0.04
O -1.56 -0.54 -1.72
H -2.38 0.57 0.81
H -1.15 0.47 2.09
H -1.84 2.05 1.63
H 2.07 0.86 -1.06
H 1.61 0.33 1.19
H 1.22 -2.29 0.42
H 2.60 -1.54 0.80
H -1.13 0.21 -2.14

Saddle point (Å), 29.8 kcal/mol above the start
C -1.64 0.98 1.15
O -0.56 1.33 0.28
C 0.25 0.28 -0.11
C 0.93 0.54 -1.33
O 0.29 0.95 -2.36
N 1.01 -0.24 1.00
N 1.87 -1.31 0.49
C -0.88 -0.96 -0.71
O -0.87 -1.96 -0.05
O -1.55 -0.48 -1.64
H -2.44 0.50 0.59
H -1.29 0.32 1.94
H -2.00 1.91 1.57
H 1.97 0.27 -1.47
H 1.63 0.50 1.31
H 1.27 -2.13 0.52
H 2.56 -1.46 1.21
H -0.69 0.66 -2.16

Product (Å), -9.0 kcal/mol from the start
C -1.65 1.30 0.56
O -0.28 1.66 0.42
C 0.50 0.65 -0.09
C 0.99 0.77 -1.33
O 0.67 1.82 -2.14
N 0.70 -0.42 0.81
N 1.69 -1.33 0.34
C -1.21 -2.55 0.06
O -0.61 -3.29 0.73
O -1.83 -1.84 -0.61
H -2.05 0.94 -0.39
H -1.78 0.51 1.31
H -2.17 2.19 0.87
H 1.64 0.04 -1.78
H 0.93 -0.03 1.72
H 1.56 -2.20 0.84
H 2.62 -0.97 0.53
H 0.17 2.44 -1.60

Bond lengths, start to saddle to product (Å; atoms in order): C3–C8 1.55, 1.79, 3.63; O10–H18 0.97, 1.52, 4.83; O5–H18 1.87, 1.04, 0.96


CCP(Cl)[C@@]1(S)C(=O)C[C@H]1Cl → C=C=O.CCP(Cl)/C(S)=C\Cl (retro-[2+2] cycloaddition)

Start (Å)
C 0.56 3.24 0.20
C 0.86 1.77 -0.10
P -0.20 0.69 0.94
Cl -2.04 1.02 0.04
C 0.24 -1.01 0.32
S 1.91 -1.27 0.98
C -0.77 -2.06 0.80
O -0.95 -2.56 1.87
C -1.30 -2.29 -0.60
C -0.03 -1.57 -1.11
Cl -0.22 -0.50 -2.50
H 1.25 3.88 -0.36
H 0.68 3.46 1.26
H -0.45 3.50 -0.09
H 1.88 1.52 0.17
H 0.72 1.55 -1.16
H 1.48 -1.86 2.11
H -1.47 -3.32 -0.91
H -2.19 -1.68 -0.78
H 0.75 -2.28 -1.37

Saddle point (Å), 56.2 kcal/mol above the start
C 0.54 3.29 0.22
C 0.86 1.83 -0.11
P -0.28 0.69 0.79
Cl -2.00 1.09 -0.31
C 0.36 -0.92 0.15
S 1.90 -1.16 1.04
C -0.71 -2.34 0.64
O -0.25 -3.05 1.50
C -1.79 -2.35 -0.21
C 0.42 -1.44 -1.16
Cl -0.20 -0.71 -2.56
H 1.25 3.95 -0.27
H 0.61 3.47 1.29
H -0.46 3.56 -0.11
H 1.86 1.58 0.22
H 0.79 1.65 -1.18
H 1.36 -2.02 1.94
H -2.58 -3.06 0.00
H -2.01 -1.50 -0.82
H 1.05 -2.30 -1.36

Product (Å), 22.9 kcal/mol from the start
C 0.67 3.37 0.40
C 1.11 1.99 -0.06
P 0.16 0.66 0.78
Cl -1.68 0.89 -0.13
C 0.91 -0.77 -0.08
S 2.15 -1.51 0.96
C -1.79 -2.59 0.79
O -1.22 -2.41 1.79
C -2.43 -2.80 -0.33
C 0.81 -1.27 -1.31
Cl -0.11 -0.58 -2.60
H 1.29 4.15 -0.05
H 0.75 3.47 1.49
H -0.36 3.57 0.12
H 2.16 1.80 0.20
H 1.01 1.88 -1.14
H 1.36 -1.71 2.02
H -3.17 -3.58 -0.38
H -2.24 -2.15 -1.17
H 1.35 -2.16 -1.61

Changing bonds at start, saddle and product (Å; atoms numbered as listed): C5–C7 1.54, 1.85, 3.37; C9–C10 1.54, 2.58, 3.72